Isomers by computed energy, kcal/mol (gas phase, electronic energies; best shapes found; ±0.6 kcal/mol)

CN1CC(=N)C(CN)C1 < CN(C)CC(C#N)CN < CN(C)CC1[C]NNC1
0, 1, 59

CC(=O)C[NH2+][B-](F)(F)F < C=C(O)C[NH2+][B-](F)(F)F ≈ C/C(O)=C/[NH2+][B-](F)(F)F < C/C(O)=C\[NH2+][B-](F)(F)F < CC1(O)C[NH+]1[B-](F)(F)F < F[B-](F)(F)[NH2+]CC1CO1
0, 12, 12, 15, 21, 29

C=C[SiH3] < C1C[SiH2]1 < CC=[SiH2]
0, 8, 18

C#CCC(CN)C(C)=O < C#CCC(CN)CC=O ≈ C#CC[C@H]1CNC[C@@H]1O < C#CC/C(=C/CO)CN < C#CC[C@@H](CN)[C@@H]1CO1 < [CH-]=C1C[C@H]([C@@H]2CO2)C[NH2+]1
0, 5, 5, 20, 29, 67

CC1(O)CC=CC=CC1 < C=CC/C=C\CC(C)=O < CC(=O)C/C=C\C1CC1
0, 12, 16

C#CC1COS(=O)(=O)O1 < C#C/C=C/OS(=O)(=O)O < C=C=C[C]OS(=O)(=O)O
0, 1, 51

C[C@@]1(F)CN=C[C@@]1(O)Cl < C/C(F)=C(Cl)\C=N/CO < C[C@@]1(F)C[N+]([O-])=C[C@H]1Cl < CC1(F)CN(O)C=C1Cl < CC(C)(F)/C(Cl)=C\N=O
0, 24, 33, 38, 55

NCC(CCF)[N+](=O)[O-] ≈ NCC(CCF)ON=O < NC/C(CCF)=[N+](/[O-])O ≈ NC/C(CCF)=[N+](\[O-])O
0, 0, 11, 11

CCC1=NCCCC1=O < C/C=C1\NCCCC1=O < CCC1=NCCC=C1O ≈ CCC1=C(O)CCC=N1 < C=CC(=O)C(CC)N=C < CC/C=N\C(=C=O)CC
0, 4, 9, 9, 26, 30

CC[C@@H](Br)[C@@H](C)N < C[C@@H](N)[C@@H](C)CBr < CC[C-](Br)C(C)[NH3+]
0, 1, 62